Calculated reactions (gas phase, electronic energies; closed-shell steps only)

reaction, barrier (kJ/mol)
CCCCC/C=N\CO >> C=O.CCCCCC=N  185 ± 3
CCCCC/C=N\CO >> C=N/C=C/CCCC.O  238 ± 3
CCCCC/C=N\CO >> C#N.C=O.CCCCC  325 ± 3
CC1=C(ON)OC1 >> CC1(N)COC1=O  73 ± 9
CC1=C(ON)OC1 >> C=C(C)C(=O)ON  92 ± 2
CC1=C(ON)OC1 >> CC1=C([NH2+][O-])OC1  247 ± 3
CC1=C(ON)OC1 >> CC1[CH-][O+]=C1ON  278 ± 2
C=C=C(NCC)C(O)(F)Cl >> C=C=C(NCC)C(=O)F.Cl  129 ± 3
C=C=C(NCC)C(O)(F)Cl >> C=C=C(NCC)C(=O)Cl.F  169 ± 3
C=C=C(NCC)C(O)(F)Cl >> CC#CNCC.O=C(F)Cl  192 ± 3
C=C=C(NCC)C(O)(F)Cl >> C=C.C=CC(=N)C(O)(F)Cl  223 ± 3
C=C=C(NCC)C(O)(F)Cl >> C=C/C(=N/CC)C(O)(F)Cl  236 ± 3
C[O+]([BH2-]C(=O)Cl)N1COC1 >> C1NCO1.COBC(=O)Cl  234 ± 3
C[O+]([BH2-]C(=O)Cl)N1COC1 >> C[O+]([BH2-]C(O)Cl)N1[C]OC1  328 ± 4
BC/C=C(/C)O >> BCCC(C)=O  265 ± 2
BC/C=C(/C)O >> BCC=C=O.C  382 ± 2
C=CC#C/N=C(/N)Cl >> C=CC#CN=C=N.Cl  173 ± 2
C=CC#C/N=C(/N)Cl >> N/C(Cl)=N\[C]C1=CC1  283 ± 2
C=CC#C/N=C(/N)Cl >> NC1(Cl)CC=C=C=N1  298 ± 2
C=NC/C(C)=C(/C)Cl >> C#N.C=C(C)C(C)Cl  193 ± 2
C=NC/C(C)=C(/C)Cl >> C=C1CNCC1(C)Cl  258 ± 9
C=NC/C(C)=C(/C)Cl >> C=C(Cl)C1(C)CN1C  259 ± 2
C=NC/C(C)=C(/C)Cl >> C=C=C(C)CN=C.Cl  268 ± 2
C=NC/C(C)=C(/C)Cl >> C=NCC(Cl)=C(C)C  348 ± 2
CCOC(F)(CCl)CSC >> CCO/C(=C/SC)CCl.F  215 ± 3
CCOC(F)(CCl)CSC >> CCO/C(=C\Cl)CSC.F  243 ± 3
CCOC(F)(CCl)CSC >> C=C.CSCC(O)(F)CCl  305 ± 3
CCOC(F)(CCl)CSC >> CCO.CS/C=C(/F)CCl  312 ± 3
CCOC(F)(CCl)CSC >> CCF.CSCC(=O)CCl  324 ± 3
CN1[C@@H](C#N)[C@H]1CCN >> C/[N+](=C/CCN)[CH-]C#N  174 ± 3
CN1[C@@H](C#N)[C@H]1CCN >> C=NC(C=C=N)CCN  219 ± 3
CN1[C@@H](C#N)[C@H]1CCN >> CN(C=C=N)/C=C/CN  246 ± 3
CN1[C@@H](C#N)[C@H]1CCN >> C[NH+]1[C-](C#N)C1CCN  265 ± 3
CN1[C@@H](C#N)[C@H]1CCN >> C=C[C@@H]1[C@H](C#N)N1C.N  292 ± 3
CN1[C@@H](C#N)[C@H]1CCN >> C/N=C/C(C#N)CCN  354 ± 9
CN1[C@@H](C#N)[C@H]1CCN >> C=N.C[C@@H]1[C@H](C#N)N1C  455 ± 3
C[C@@](N)(S)[C@@](C)(O)BC(=N)O >> C[BH-](C(=N)O)C(=[OH+])C(C)(N)S  41 ± 3
C[C@@](N)(S)[C@@](C)(O)BC(=N)O >> C[C@@]([NH3+])([S-])[C@@](C)(O)BC(=N)O  132 ± 3
C=C/C(=N\O)C(O)C=C >> C=CC(O)/C(=C/C)N=O  163 ± 3
C=C/C(=N\O)C(O)C=C >> C=CC=O.CC=C=NO  249 ± 3
C=C/C(=N\O)C(O)C=C >> C=C[C@]1(N=O)[C@@H](C)[C@H]1O  274 ± 3
C=C/C(=N\O)C(O)C=C >> C=C[C@H]1O[C@H](C)/C1=N\O  306 ± 3
CC=C=C(S)CC(C)CN >> C/C=C1\[NH2+]CC(C)C[C-]1S  136 ± 3
CC=C=C(S)CC(C)CN >> C/C=C\C(=S)CC(C)CN  189 ± 3
CC=C=C(S)CC(C)CN >> C/C=C/C(=S)CC(C)CN  189 ± 3
CC=C=C(S)CC(C)CN >> C.C#CC(=S)CC(C)CN  344 ± 3
CC=C=C(S)CC(C)CN >> C[C@H]1C=C(S)C[C@]1(C)CN  420 ± 3
CC=C=C(S)CC(C)CN >> C=N.CC=C=C(S)CCC  441 ± 3